Calculated relative energies of isomers, kcal/mol (electronic energies, gas phase; best shapes found; from a machine-learned potential)

isomer,energy
CS/C(SCl)=C(/C)C(C)=O,0.0
CO/C(C)=C(/C)C(=S)SCl,12.5 ± 0.7
COC1(C)SC(SCl)=C1C,15.7 ± 0.7
C=C(OC)/C(C)=C(/S)SCl,19.2 ± 0.7
COC(C)(SCl)C(C)=C=S,23.0 ± 0.7

isomer,energy
CCC(=O)/C=N/C,0.0
CCC(O)=C=NC,27.1 ± 0.5
CCC([O-])=C=[NH+]C,32.4 ± 0.5
C[NH+]1[C-]=C(O)CC1,54.0 ± 0.5

isomer,energy
C/C=C/C=C\C=N,0.0
C=C/C=C/C=C\N,0.4 ± 0.5
C=C/C=C\C=C\N,1.3 ± 0.5
C=C[C@H]1C=C[C@H]1N,20.4 ± 0.5

isomer,energy
CC(=O)NCC(=O)/C=C\Br,0.0
CC(=O)N1CC(=O)C1CBr,7.5 ± 0.7
CC(=O)N/C=C(O)\C=C/Br,9.6 ± 0.7
C/C(O)=N\CC(=O)/C=C\Br,15.1 ± 0.7
C=C1NCC(=O)CC(Br)O1,17.6 ± 0.7
C[C@]12NCC(=C[C@@H](Br)O1)O2,43.2 ± 0.7

isomer,energy
C/C=N/C(C)CC#N,0.0
C/C=N/C(C)C=C=N,28.7 ± 0.6
C=CNC(C)C=C=N,34.0 ± 0.6
C[C@H]1C=C=N[C@@H](C)N1,42.7 ± 0.6

isomer,energy
CC1=CC=CCC1,0.0
CC1=CCC=CC1,0.3 ± 0.3
CC1=CCCC=C1,0.7 ± 0.3
C=C1C=C(C)CC1,0.8 ± 0.3
C=C1CC=C(C)C1,5.3 ± 0.3
CC1=CC[C@H]2C[C@@H]12,11.8 ± 0.3
C=C/C=C(/C)C=C,17.9 ± 0.3